Isomers by computed energy, kcal/mol (gas phase, no zero-point energy; best shapes found; ±0.6 kcal/mol)

| isomer | energy |
|---|---|
| CC/C(C)=C/S | 0.0 |
| CCC(C)C=S | 1.0 |
| C=CC(C)CS | 3.4 |
| CC[C@H]1C[C@H]1S | 9.6 |

| isomer | energy |
|---|---|
| CC[C@H]1N[C@H]1/C=C/CO | 0.0 |
| CCC(N)C=C=CCO | 1.6 |
| CC[C@H](N)/C=C\[C@@H]1CO1 | 3.3 |
| CCC([NH3+])C#C[CH-]CO | 56.8 |

| isomer | energy |
|---|---|
| C[C@@H]1CN(C)C(=S)[C@@H]1F | 0.0 |
| CN[C@H]1C(=S)[C@H](F)[C@@H]1C | 38.2 |
| CN[C@H]1C(S)=C(F)[C@@H]1C | 39.7 |

| isomer | energy |
|---|---|
| C=C1CCC(C)=NC1 | 0.0 |
| CC1=N[C@H]2C[C@H]2CC1 | 6.5 |
| CC1=CCC2(C)CN12 | 14.8 |
| C=C1CCC2(C)CN12 | 17.6 |

| isomer | energy |
|---|---|
| CC1OC(=O)/C1=C\NCC#N | 0.0 |
| C=C=N/C(=C\N)C(=O)OC=C | 20.0 |
| C=C=N[C@]1(C=N)C(=O)O[C@H]1C | 26.4 |
| CC1OC(OCC#N)=C1C=N | 36.9 |

| isomer | energy |
|---|---|
| C=C1C2C(CBr)=CCCP12 | 0.0 |
| C#C[C@H]1P2CCC[C@]12CBr | 1.9 |
| C#CC1PCCC=C1CBr | 9.0 |
| C#C/C=C(\CBr)CCC=P | 27.7 |
| C#C[C@H](P=C)[C@@H](C=C)CBr | 31.5 |